Loss of hydrogen: 8 computed examples (gas phase, electronic energies; closed-shell steps only; ±0.5 kcal/mol)

barrier in kcal/mol
C=C(C)[SiH2]C → CC1=C[SiH]1C.[H][H]: 93
CN(C)[SiH2]CO → CN(C)[SiH]1CO1.[H][H]: 54
C[SiH2]N → C[SiH]=N.[H][H]: 80
C[SiH2]C1CC1 → C=[SiH]C1CC1.[H][H]: 91
C[SiH2][SiH3] → C[SiH]=[SiH2].[H][H]: 78
C=C(C)C[SiH3] → C=C(C)C=[SiH2].[H][H]: 89
C=CC[SiH2]C → C=CC[SiH]=C.[H][H]: 92
CC[SiH2]P(C)C → C/C=[SiH]/P(C)C.[H][H]: 94